Isomers, calculated energies in kcal/mol (gas phase, electronic energies; best shapes found)

CO/C(C=N)=N/C#CCl < COC1=CNC(Cl)=C=N1 < COC(=C=N)N=C=CCl
0.0, 3.4 ± 0.7, 14.2 ± 0.7

---

OC1(F)CCC=N1 < N=CCCC(=O)F < CC/C=N\C(=O)F < OC1CCC(F)=N1
0.0, 1.7 ± 0.5, 3.7 ± 0.5, 5.1 ± 0.5

---

C=C(C=S)CC#CBr < C=CC(=S)CC#CBr < BrC#CC[C@]12C[C@H]1S2
0.0, 1.6 ± 0.6, 27.5 ± 0.6

---

C[C@H]1C[C@](C)(Cl)[C@](O)(F)O1 < C[C@H](O)C[C@H](CCl)C(=O)F < C[C@H](O)C[C@](C)(Cl)C(=O)F < C[C@]1(Cl)C[C@@H](O)C[C@]1(O)F
0.0, 3.5 ± 0.7, 3.9 ± 0.7, 6.0 ± 0.7

---

CC1=CCN(N)CO1 < C/C=C1\CN(N)CO1 < CC#CCN(N)CO
0.0, 6.9 ± 0.6, 27.5 ± 0.6

---

COC(=N)O < CO/C=N\O < ONC1CO1 < CO[C]NO
0.0, 49.0 ± 0.3, 64.0 ± 0.3, 74.9 ± 0.3

---

CC1(N)CSCO1 < CC(N)CSC=O < CC(=N)CSCO < CNC1CSCO1 < CC1(C)NOCS1 < CC1CSCON1
0.0, 0.5 ± 0.5, 8.1 ± 0.5, 12.0 ± 0.5, 37.9 ± 0.5, 39.0 ± 0.5

---

CNC(C)(C)C(C)=O < CNC(C)(C)CC=O < CNC(C)(C)C1CO1
0.0, 7.1 ± 0.6, 27.8 ± 0.6

---

N=C1CCOCCS1 < C=COCCC(N)=S < C=CC1(N)OCCS1 < NC1=CCOCCS1 < C=CC(N)SCC=O < C=COC/C=C(/N)S < N=C=CCOCCS < [NH-]C1=CCOCC[SH+]1
0.0, 3.0 ± 0.6, 3.5 ± 0.6, 4.9 ± 0.6, 10.2 ± 0.6, 19.4 ± 0.6, 28.9 ± 0.6, 63.9 ± 0.6

---

C/C=C(/C(=O)SC=O)C(C)C < C=C/C(=C(\O)SC=O)C(C)C < CC(C)C1=CCC1(O)SC=O
0.0, 15.4 ± 0.8, 19.6 ± 0.8